Calculated reactions, lowest barriers found (gas phase, no zero-point energy; products apart; closed-shell steps only; machine-learned potential)

reaction, barrier, reaction energy (eV)
C=CN1CCC=C1CCl -> C=CN1CC=CC1=C.Cl | 2.59 ± 0.03 | 0.48 ± 0.03
C=CN1CCC=C1CCl -> C[C@@H]1N2CC=C[C@]12CCl | 2.59 ± 0.03 | 0.42 ± 0.03
C=CN1CCC=C1CCl -> C=C/N=C(\CCl)C1CC1 | 3.05 ± 0.09 | 0.80 ± 0.03
C=CN1CCC=C1CCl -> ClCC1=CCCC2CN12 | 3.50 ± 0.09 | 0.33 ± 0.03
CO[C@@]1(C)CCN(C)[C@@]1(S)Cl -> COC1(C)CCN(C)C1=S.Cl | 0.50 ± 0.03 | -0.31 ± 0.03
CO[C@@]1(C)CCN(C)[C@@]1(S)Cl -> COC(C)CCN(C)C(=S)Cl | 3.10 ± 0.03 | 0.02 ± 0.03
CO[C@@]1(C)CCN(C)[C@@]1(S)Cl -> C=C1CCN(C)C1(S)Cl.CO | 3.13 ± 0.03 | 0.70 ± 0.03
C[C@@H](C(O)O)[C@H](S)SN -> CC(C(O)O)C([S-])[SH+]N | 1.56 ± 0.03 | 1.16 ± 0.03
C[C@@H](C(O)O)[C@H](S)SN -> C[C@@H](C=O)[C@H](S)SN.O | 2.19 ± 0.03 | 0.56 ± 0.03
CC1=CCC1C(=O)F -> C=C/C(C)=C/C(=O)F | 1.45 ± 0.03 | -0.45 ± 0.02
CC1=CCC1C(=O)F -> CC1=CCC1=C=O.F | 2.66 ± 0.02 | 1.46 ± 0.02
CC1=CCC1C(=O)F -> C=C=CC/C=C(/O)F | 2.79 ± 0.02 | 1.39 ± 0.03
CC1=CCC1C(=O)F -> C=C1[C@H]2C[C@@H]1[C@]2(O)F | 3.34 ± 0.03 | 1.92 ± 0.02
CC1=CCC1C(=O)F -> C[C@@]12C=C[C@@H]1[C@@]2(O)F | 3.42 ± 0.03 | 1.91 ± 0.03
CC1=CCC1C(=O)F -> C[C@@]12C=C[C@@H]1[C@@H](F)O2 | 3.62 ± 0.09 | 1.38 ± 0.02
CC1=CCC1C(=O)F -> CC1=CCC(=O)C1F | 3.66 ± 0.02 | -0.30 ± 0.02